Calculated start, saddle point and product (gas phase, electronic energies; ±3 kJ/mol)

NC(=O)CC(=O)C(F)(F)F → C=C(O)C(F)(F)F.N=C=O (loss of isocyanic acid)

14
reactant, positions in Å
O -1.71 1.74 -1.35
C -0.67 1.12 -1.20
C -0.67 -0.12 -0.31
C 0.59 -0.47 0.43
O 1.72 -0.27 0.04
N 0.49 1.42 -1.81
C 0.37 -1.16 1.79
F -0.18 -0.30 2.64
F 1.50 -1.61 2.30
F -0.46 -2.19 1.64
H -1.50 -0.02 0.39
H -0.90 -0.98 -0.95
H 0.51 2.26 -2.36
H 1.35 0.97 -1.54

14
transition state, 185 kJ/mol above the reactant
O -2.03 1.30 -1.29
C -0.87 1.15 -1.24
C -0.53 -0.79 -0.58
C 0.52 -0.55 0.28
O 1.62 0.00 -0.08
N 0.33 1.51 -1.47
C 0.39 -0.77 1.78
F 0.62 0.36 2.45
F 1.28 -1.68 2.19
F -0.82 -1.20 2.12
H -1.46 -1.17 -0.19
H -0.29 -1.00 -1.61
H 0.44 2.47 -1.78
H 1.23 0.76 -0.87

14
product, 74 kJ/mol relative to the reactant
O -1.78 2.36 -2.38
C -0.65 2.13 -2.30
C -0.78 -1.04 -0.11
C 0.21 -0.62 0.66
O 1.17 0.29 0.35
N 0.51 1.78 -2.12
C 0.42 -1.11 2.07
F 0.37 -0.11 2.94
F 1.61 -1.70 2.20
F -0.51 -2.00 2.42
H -1.48 -1.76 0.26
H -0.89 -0.68 -1.12
H 1.26 2.18 -2.65
H 0.96 0.69 -0.50

Bond lengths, start to saddle to product (Å; atoms in order): C2-C3 1.53, 2.08, 3.86; N6-H14 1.00, 1.31, 2.00; O5-H14 2.05, 1.16, 0.97